Isomers by computed energy, kJ/mol (gas phase, no zero-point energy; best shapes found)

isomer,energy
O=C1C=NN=C1F,0
O=C1[C]NN=C1F,126 ± 2
OC1=C=NN=C1F,271 ± 9

isomer,energy
C/C(Cl)=N/CC(C)Br,0
C[C@@H](Cl)/N=C/[C@H](C)Br,18 ± 2
CC(Br)/C=N/CCCl,34 ± 2
CC(Br)C/N=C/CCl,37 ± 2
C[C@H](Br)CN1C[C@H]1Cl,110 ± 2